Computed reactions, easiest found (gas phase, electronic energies; relative to separate molecules; closed-shell steps only; from a machine-learned potential, ±1.8 kJ/mol)

Reactions of C#N.OCB(O)O

| product | barrier (kJ/mol) | reaction energy (kJ/mol) |
|---|---|---|
| N=COCB(O)O | 242 | -49 |
| N=COB(O)CO | 244 | -22 |
| [CH]NOCB(O)O | 356 | 275 |

Reactions of C#N.O=CCO

| product | barrier (kJ/mol) | reaction energy (kJ/mol) |
|---|---|---|
| N=CO/C=C/O | 175 | -1 |
| OC1COC=N1 | 180 | -84 |
| [C-]#[N+]C(O)CO | 218 | 3 |
| N=COCC=O | 230 | -43 |
| N#CC(O)CO | 259 | -71 |
| O=CC/N=C\O | 339 | -57 |

Reactions of C#N.CCCO

| product | barrier (kJ/mol) | reaction energy (kJ/mol) |
|---|---|---|
| CCCOC=N | 219 | -62 |
| C=NOCCC | 348 | 101 |
| CC(C=N)CO | 391 | -53 |
| N=CCCCO | 391 | -44 |
| CCC(O)C=N | 393 | -58 |

Reactions of C#N.NCO

| product | barrier (kJ/mol) | reaction energy (kJ/mol) |
|---|---|---|
| N=CNCO | 224 | -75 |
| N=COCN | 230 | -58 |